Easiest computed reactions found for C#CC/C=C/C(=O)OC, by partner (electronic energies, gas phase; reactants and products apart; machine-learned potential, ±0.7 kcal/mol)

methanethiol: C#CC/C=C/C(O)(OC)SC, barrier 40 kcal/mol, ΔE 7 kcal/mol
methanol: C#CCC(CC(=O)OC)OC, barrier 47 kcal/mol, ΔE -17 kcal/mol
furan: C#CC[C@@H]1[C@@H](C(=O)OC)[C@H]2C=C[C@@H]1O2, barrier 22 kcal/mol, ΔE -12 kcal/mol
imidazole: COC(=O)/C=C/CC1=C[C@@H]2C=N[C@H]1N2, barrier 32 kcal/mol, ΔE -7 kcal/mol
boron trifluoride: C#CC/C=C/C(=O)F.COB(F)F, barrier 31 kcal/mol, ΔE 22 kcal/mol
vinyl alcohol: C#CCCC(CC=O)C(=O)OC, barrier 29 kcal/mol, ΔE -30 kcal/mol